Calculated start, saddle point and product (gas phase, electronic energies; ±0.6 kcal/mol)

COO/C(=C/O)[SiH](O)O → CO.OC#CO[SiH](O)O (loss of methanol)

Reactant (Å):
C -1.36 -2.84 0.30
O -1.27 -1.48 0.66
O -0.03 -1.05 -0.00
C 0.12 0.31 0.12
C -0.82 1.09 0.67
O -0.65 2.47 0.69
Si 1.80 0.83 -0.53
O 1.90 2.44 -0.35
O 2.01 0.36 -2.07
H -1.47 -2.95 -0.77
H -2.25 -3.20 0.81
H -0.48 -3.39 0.65
H -1.74 0.71 1.08
H -1.14 2.83 1.43
H 2.86 0.13 0.20
H 1.12 2.84 0.05
H 1.44 0.74 -2.74

Transition state (Å), 38.5 kcal/mol above it:
C -0.56 -2.90 0.11
O -1.13 -1.83 0.79
O 0.21 -0.46 0.60
C -0.24 0.75 0.46
C -1.38 1.42 0.54
O -1.38 2.78 0.27
Si 1.62 0.46 -0.31
O 2.33 1.82 0.23
O 1.28 0.38 -1.89
H -0.41 -2.69 -0.95
H -1.29 -3.71 0.19
H 0.37 -3.24 0.57
H -2.32 0.91 0.68
H -2.02 3.20 0.85
H 2.61 -0.57 -0.04
H 1.77 2.60 0.34
H 0.59 0.93 -2.24

Product (Å), at -41.9 kcal/mol:
C -2.49 -1.74 0.01
O -2.84 -0.61 0.80
O 1.65 0.37 0.91
C 0.47 0.90 0.67
C -0.61 1.39 0.53
O -1.82 1.89 0.37
Si 2.79 0.21 -0.28
O 3.47 1.65 -0.60
O 2.18 -0.37 -1.66
H -1.85 -1.44 -0.82
H -3.41 -2.17 -0.37
H -1.97 -2.49 0.60
H -2.24 -0.54 1.55
H -2.42 1.13 0.32
H 3.72 -0.78 0.25
H 3.69 2.21 0.14
H 1.70 0.24 -2.22

Changing bonds at start, saddle and product (Å; atoms numbered as listed): O2-O3 1.46, 1.92, 4.60; C4-Si7 1.88, 2.03, 2.60; C5-H13 1.08, 1.08, 2.73; O2-H13 2.28, 2.99, 0.96; O3-Si7 2.68, 1.91, 1.66